Easiest reactions found, calculated (gas phase, no zero-point energy)

reactant: C=NC(=C)C1(C)CO1
product: CC1(C2=NCC2)CO1
reaction energy: 0.7 ± 0.6 kcal/mol
barrier: 37.3 ± 0.6 kcal/mol

reactant: C=NC(=C)C1(C)CO1
product: C=NC(=C)C(C)C=O
reaction energy: -19.3 ± 0.6 kcal/mol
barrier: 52.4 ± 2.1 kcal/mol

reactant: C=NC(=C)C1(C)CO1
product: C=NC(=C)[C-](C)[O+]=C
reaction energy: 37.4 ± 0.6 kcal/mol
barrier: 58.8 ± 0.6 kcal/mol

reactant: C=NC(=C)C1(C)CO1
product: C=NC(=C)C(=C)CO
reaction energy: -9.3 ± 0.6 kcal/mol
barrier: 60.4 ± 0.6 kcal/mol

reactant: C=NC(=C)C1(C)CO1
product: C=C=NCCC(C)=O
reaction energy: -20.4 ± 0.6 kcal/mol
barrier: 63.1 ± 2.1 kcal/mol

reactant: C=NC(=C)C1(C)CO1
product: C=N[C@]1(C)C[C@@]12CO2
reaction energy: 21.2 ± 0.6 kcal/mol
barrier: 78.9 ± 2.1 kcal/mol